Easiest reactions found, calculated (electronic energies, gas phase; products apart, ions in contact)

product, reaction energy, barrier (kcal/mol)

From C#CC(C)=C=C(O)C(C)(C)C
C=C1C(C)=C1C(=O)C(C)(C)C	-7.0 ± 0.4	38.3 ± 0.5
C#C/C(C)=C/C(=O)C(C)(C)C	-24.0 ± 0.4	61.2 ± 0.5  ([1,3] hydrogen shift)
C#CC(=C)/C=C(/O)C(C)(C)C	-7.1 ± 0.4	67.4 ± 0.5  ([1,3] hydrogen shift)
CC(=C=CO)C#CC(C)(C)C	+0.8 ± 0.4	81.9 ± 0.6  ([1,5] shift of a group)

From C/C=C(\C=N)SNC
C=N.CCC(=S)C=N	+9.1 ± 0.6	40.9 ± 0.6
CCC1(SNC)C=N1	+23.7 ± 0.6	67.4 ± 2.1

From C=C(CCCl)CNC
C=C1CC[NH+](C)C1.[Cl-]	-10.0 ± 0.6	53.1 ± 0.6  (loss of chloride)
C=CC(=C)CNC.Cl	+16.4 ± 0.6	56.8 ± 0.6  (loss of hydrogen chloride)
CN1CC1(C)CCCl	+8.4 ± 0.6	74.1 ± 0.6
ClCCC1CCNC1	-15.0 ± 0.6	96.0 ± 0.6
CC1(CCCl)CNC1	+1.9 ± 0.6	99.0 ± 0.6